Easiest reactions found, calculated (electronic energies, gas phase; reactants and products apart; closed-shell steps only)

# CC(=O)CCC(=O)F.F

| product | reaction energy (kJ/mol) | barrier (kJ/mol) |
|---|---|---|
| CC(O)(F)CCC(=O)F | -39 ± 3 | 156 ± 3 |
| CC(=O)CCC(O)(F)F | -21 ± 3 | 161 ± 3 |


# CCCC(=O)F.F

| product | reaction energy (kJ/mol) | barrier (kJ/mol) |
|---|---|---|
| CCCC(O)(F)F | -23 ± 2 | 158 ± 2 |


# CC(=O)F.OO

| product | reaction energy (kJ/mol) | barrier (kJ/mol) |
|---|---|---|
| CC(=O)OO.F | -42 ± 2 | 118 ± 2 |
| CC(O)(F)OO | -45 ± 2 | 155 ± 2 |


# CC#CCC(=O)F.OO

| product | reaction energy (kJ/mol) | barrier (kJ/mol) |
|---|---|---|
| C/C=C(\CC(=O)F)OO | -125 ± 3 | 209 ± 3 |


# CS(=O)(=O)CC(=O)F.S

| product | reaction energy (kJ/mol) | barrier (kJ/mol) |
|---|---|---|
| CS(=O)(O)(S)CC(=O)F | 188 ± 3 | 190 ± 3 |
| CS(=O)(=O)CC(=O)S.F | -7 ± 3 | 191 ± 3 |
| CS(=O)(=O)CC(O)(F)S | -7 ± 3 | 197 ± 3 |
| CS(=O)O.O=C(F)CS | 27 ± 3 | 323 ± 3 |


# COCCC(=O)F.S

| product | reaction energy (kJ/mol) | barrier (kJ/mol) |
|---|---|---|
| COCCC(=O)S.F | 3 ± 2 | 159 ± 2 |
| COCCC(O)(F)S | 3 ± 2 | 192 ± 2 |
| CO.O=C(F)CCS | -19 ± 2 | 293 ± 2 |
| CCOC.O=C(F)S | 16 ± 2 | 353 ± 2 |


# O=C(F)CB(O)O.S

| product | reaction energy (kJ/mol) | barrier (kJ/mol) |
|---|---|---|
| F.O=C(S)CB(O)O | -1 ± 2 | 154 ± 2 |
| OB(O)CC(O)(F)S | 6 ± 2 | 196 ± 2 |


# O=C(F)Cc1ccccc1.S

| product | reaction energy (kJ/mol) | barrier (kJ/mol) |
|---|---|---|
| OC(F)(S)Cc1ccccc1 | -11 ± 3 | 180 ± 3 |
| O=C(F)C[C@@H]1C=C[C@@H](S)C=C1 | 63 ± 3 | 228 ± 4 |
| O=C(F)CC1=CC=CCC1S | 43 ± 3 | 244 ± 3 |
| O=C(F)CC1=CC(S)CC=C1 | 53 ± 3 | 245 ± 3 |
| O=C(F)CC1=CCC(S)C=C1 | 55 ± 3 | 249 ± 3 |
| O=C(F)C[C@H]1C=CC=C[C@@H]1S | 56 ± 3 | 259 ± 3 |


# CP(C)CC(=O)F.S

| product | reaction energy (kJ/mol) | barrier (kJ/mol) |
|---|---|---|
| CP(C)CC(O)(F)S | 0 ± 2 | 176 ± 2 |


# C[Si](C)(C)CC(=O)F.S

| product | reaction energy (kJ/mol) | barrier (kJ/mol) |
|---|---|---|
| C[Si](C)(C)CC(O)(F)S | 13 ± 3 | 182 ± 3 |


# O=C(F)CO.S

| product | reaction energy (kJ/mol) | barrier (kJ/mol) |
|---|---|---|
| F.O=C(S)CO | -2 ± 2 | 148 ± 2 |
| OCC(O)(F)S | -6 ± 2 | 184 ± 2 |


# O=C(F)CC1CC1.S

| product | reaction energy (kJ/mol) | barrier (kJ/mol) |
|---|---|---|
| OC(F)(S)CC1CC1 | 0 ± 2 | 179 ± 2 |
| FC(CC1CC1)OS | 82 ± 2 | 418 ± 2 |